[R]C=CC(=O)OC with phosphine (addition): computed barriers for 7 substituents R (gas phase, electronic energies; relative to separate molecules; closed-shell steps only; lowest routes found; machine-learned potential, ±0.03 eV)

R = dihydroxyboryl: COC(=O)/C=C/B(O)O.P → COC(/C=C/B(O)O)OP

barrier relative to R = H, reaction energy (eV)
cyclobutyl: -0.19, 0.19
ethyl: -0.18, 0.15
fluoro: -0.14, 0.18
dihydroxyboryl: -0.11, 0.04
4-pyridyl: -0.01, 0.16
H: 0.00, 0.13
2-hydroxyethyl: 0.02, 0.06
(R = H: 3.16 eV)